Isomers, calculated energies in eV (gas phase, no zero-point energy; best shapes found; machine-learned potential, ±0.02 eV)

isomer,energy
C#C/C(F)=N\C=C,0.00
C=CN=C=C=CF,0.50
FC1=C=CCC=N1,0.59
FC1=C=CC2CN12,1.94

---

isomer,energy
C=C(N)OC(=N)C(C)C=O,0.00
CC(=N)OC1=C(C)CON1,1.63
C=C(N)OC1=C(C)CON1,2.17
C=C(N)OC1=C(C)C[OH+][N-]1,4.12

---

isomer,energy
C=C(C)[C@H](N)[C@H](C)Cl,0.00
C/C(=C/C(C)Cl)CN,0.15
C=C(C)C([NH3+])[C-](C)Cl,2.82

---

isomer,energy
C=NCNC(=O)C(=O)F,0.00
C=NC/N=C(\O)C(=O)F,0.53
CN1CN1C(=O)C(=O)F,1.83

---

isomer,energy
C[NH+]1[BH-](O)C1CCl,0.00
BNC(CO)CCl,0.40
O[BH2-][NH+]1CC1CCl,0.84
[OH2+][BH2-]N1CC1CCl,1.69

---

isomer,energy
C=CO[Si](C)(Br)NC,0.00
C=C[Si](Br)(NC)OC,0.32
C=C[Si](C)(Br)ONC,2.22